Loss of acetaldehyde, calculated barrier and reaction energy (gas phase, electronic energies; reactants and products apart; closed-shell steps only; from a machine-learned potential)

(barrier, reaction energy; kcal/mol)
C/C=C(/C)C(C)O | C/C=C/C.CC=O | 84.7 ± 0.3 | 13.7 ± 0.3
CO[SiH]1N=COCCO1 | C#[N+][SiH]([O-])OC.CC=O | 84.4 ± 0.6 | 48.9 ± 0.6
C[C@@H](C#C[C@H](C)O)NN | C#CC(C)NN.CC=O | 81.6 ± 0.6 | 15.0 ± 0.6
C=COC/C=N/CCOP | C=C=NCCOP.CC=O | 67.4 ± 0.7 | 11.5 ± 0.7
C=C1NO[C@H](C)[C@H]1C | CC1CC1=N.CC=O | 52.9 ± 2.1 | 8.2 ± 0.6
C/C=C/C1=CN1.CC(O)ONO | C/C=C/C1=CN1.CC=O.ONO | 28.9 ± 0.9 | 16.4 ± 0.8